Lowest calculated barriers found (gas phase, no zero-point energy; relative to separate molecules; machine-learned potential)

{"reactant": "C1=CCC=C1.O=Cc1ccccc1", "reactions_kj_mol": [{"product": "OC(c1ccccc1)C1C=CC=C1", "barrier": 113, "reaction_energy": -49, "error": 2, "type": "addition"}, {"product": "O=C[C@]12C=CC=C[C@H]1[C@@H]1C=C[C@H]2C1", "barrier": 116, "reaction_energy": 33, "error": 3, "type": "[4+2] cycloaddition"}, {"product": "O=CC1=C[C@H]2C=C[C@@H]1[C@H]1CC=C[C@@H]21", "barrier": 117, "reaction_energy": 2, "error": 3, "type": "[4+2] cycloaddition"}, {"product": "O=CC1=C[C@H]2[C@@H](C=C1)[C@@H]1C=C[C@H]2C1", "barrier": 128, "reaction_energy": 14, "error": 2, "type": "[4+2] cycloaddition"}, {"product": "O=CC1=CC=C[C@H]2[C@@H]1[C@@H]1C=C[C@H]2C1", "barrier": 135, "reaction_energy": 8, "error": 2, "type": "[4+2] cycloaddition"}, {"product": "O=CC1=C[C@H]2[C@@H](C=C1)[C@H]1C=C[C@@H]2C1", "barrier": 139, "reaction_energy": 15, "error": 3, "type": "[4+2] cycloaddition"}, {"product": "C1=CC2=CO[C@H]3CC=C[C@H]3[C@H]2C=C1", "barrier": 156, "reaction_energy": 30, "error": 2, "type": "[4+2] cycloaddition"}, {"product": "O/C=C1/C=CC=CC1C1C=CC=C1", "barrier": 195, "reaction_energy": 68, "error": 9, "type": "addition"}, {"product": "O=CC1=CC(C2=CC=CC2)C=CC1", "barrier": 238, "reaction_energy": 28, "error": 3, "type": "addition"}, {"product": "O=CC1(C2=CCC=C2)C=CCC=C1", "barrier": 276, "reaction_energy": 58, "error": 2, "type": "addition"}]}